Loss of acetaldehyde: 6 computed examples (gas phase, no zero-point energy; products apart; closed-shell steps only)

reaction energy, barrier in kcal/mol
C=CO[C@H](/C=C/N)[C@H]1CO1 → CC=O.N/C=C/C=C1\CO1: +10 ± 1, 49 ± 1
C=COC(/C=C/CC)CC(C)=O → C=COC(=C)/C=C/CC.CC=O: +24 ± 1, 80 ± 1
C=COC(N)C=C → C=CC=N.CC=O: +2 ± 1, 34 ± 1
C=COC(C)/C=C/C#CC → CC#CC=C=CC.CC=O: +19 ± 1, 58 ± 1
C=COC([SiH3])C=C → C=CC=[SiH2].CC=O: +16 ± 1, 50 ± 2
C=COC(Cl)C=C → C=C=CCl.CC=O: +20 ± 1, 61 ± 1